Calculated barriers (gas phase, electronic energies; closed-shell steps only; ±0.9 kcal/mol)

# CS(=O)(=O)Cc1cccc(CCl)c1
* C=S1(=O)CC2C=C(CCl)C=CC2O1, barrier 106.5 kcal/mol